[1,4] shift of a group: 6 computed examples (gas phase, electronic energies; closed-shell steps only; from a machine-learned potential)

(barrier, reaction energy; kcal/mol)
- CS/C=[N+](/C)[O-] → CON(C)C=S: 49.6 ± 0.4, +0.2 ± 0.4
- CO/C=C(/CF)NS → C[NH+](S)/C(=C\[O-])CF: 53.3 ± 2.1, +11.6 ± 0.6
- C/[N+]([O-])=C/CCO → C=CN(C)OCO: 61.5 ± 0.6, +9.5 ± 0.5
- C/[N+]([O-])=C/CC(=O)O → C=CN(C)OC(=O)O: 44.4 ± 0.6, +9.2 ± 0.6
- CO[SiH2]c1ccncc1 → CC1C=[N+]=CC=C1[SiH2][O-]: 98.7 ± 0.6, +67.8 ± 0.7
- C/[N+]([O-])=C/Oc1ccccc1 → CN(C=O)Oc1ccccc1: 30.3 ± 0.8, -21.4 ± 0.8